Calculated reactions, lowest barriers found (gas phase, no zero-point energy; products apart; closed-shell steps only)

Reactions of CPCC(N)(Cl)CF
→ CPCC(=N)CF.Cl: ΔE 17.8 ± 0.6 kcal/mol   Ea = 24.4 ± 0.6 kcal/mol
→ CPC/C(N)=C/F.Cl: ΔE 19.8 ± 0.6 kcal/mol   Ea = 26.0 ± 0.6 kcal/mol
→ CPCC(N)(F)CCl: ΔE -5.8 ± 0.6 kcal/mol   Ea = 38.0 ± 0.6 kcal/mol
→ CPC[C@@H](N)[C@@H](F)Cl: ΔE 4.2 ± 0.6 kcal/mol   Ea = 62.8 ± 0.6 kcal/mol
→ CP/C=C(\N)CF.Cl: ΔE 17.4 ± 0.6 kcal/mol   Ea = 67.0 ± 0.6 kcal/mol
→ CPC/C(Cl)=C/F.N: ΔE 22.3 ± 0.6 kcal/mol   Ea = 86.5 ± 0.6 kcal/mol
→ CF.CPCC(=N)Cl: ΔE 21.1 ± 0.6 kcal/mol   Ea = 89.4 ± 2.1 kcal/mol

---

Reactions of CCN=C=C(N)[SiH](C)N
→ C=C.C[Si@@H](N)[C@H](N)C#N: ΔE -0.3 ± 0.6 kcal/mol   Ea = 37.9 ± 0.6 kcal/mol
→ CC[C@@](N)(C#N)[Si@H](C)N: ΔE -28.0 ± 0.6 kcal/mol   Ea = 44.4 ± 2.1 kcal/mol
→ CC/N=C/C(=N)[SiH](C)N: ΔE -12.0 ± 0.6 kcal/mol   Ea = 53.1 ± 0.6 kcal/mol
→ C/C=N/[C-]=C(\[NH3+])[SiH](C)N: ΔE 44.0 ± 0.6 kcal/mol   Ea = 61.4 ± 0.7 kcal/mol
→ C/C=N/C#CN.C[SiH2]N: ΔE 44.8 ± 0.6 kcal/mol   Ea = 76.3 ± 0.7 kcal/mol

---

Reactions of CC12C=CCN(O1)C2=N
→ CC1=C([NH-])[N+](=O)CC=C1: ΔE 1.2 ± 2.1 kcal/mol   Ea = 30.5 ± 2.1 kcal/mol
→ C[C@@]12O[C@@H]1C=CNC2=N: ΔE -49.1 ± 0.6 kcal/mol   Ea = 53.0 ± 0.6 kcal/mol
→ CC1C=CCN(C#N)O1: ΔE -10.9 ± 0.6 kcal/mol   Ea = 82.9 ± 0.7 kcal/mol

---

Reactions of C=C=N/C(C)=C(\O)CBr
→ C=C=[NH+]/C(C)=C(\[O-])CBr: ΔE 24.5 ± 0.7 kcal/mol   Ea = 26.6 ± 0.6 kcal/mol
→ Cc1nc(C)c(CBr)o1: ΔE -40.6 ± 0.7 kcal/mol   Ea = 32.4 ± 0.7 kcal/mol
→ Br.C=C=NC(=C)C(=C)O: ΔE 24.0 ± 0.6 kcal/mol   Ea = 42.7 ± 0.6 kcal/mol
→ C=C1N=C(C)C1(O)CBr: ΔE 1.7 ± 0.7 kcal/mol   Ea = 49.5 ± 0.6 kcal/mol

---

Reactions of C[Si](C)(C)C1[C@@H]2CCC[C@@H]12
→ C[Si](C)(C)C1C=CCCC1: ΔE -61.7 ± 0.7 kcal/mol   Ea = 9.6 ± 0.7 kcal/mol

---

Reactions of FCC(Cl)Cl
→ FC(Cl)CCl: ΔE -4.1 ± 0.3 kcal/mol   Ea = 64.8 ± 0.3 kcal/mol
→ Cl.F/C=C\Cl: ΔE 17.4 ± 0.3 kcal/mol   Ea = 65.6 ± 0.3 kcal/mol
→ Cl.F/C=C/Cl: ΔE 18.3 ± 0.3 kcal/mol   Ea = 67.3 ± 0.3 kcal/mol
→ C=C(Cl)Cl.F: ΔE 12.3 ± 0.3 kcal/mol   Ea = 70.1 ± 0.3 kcal/mol
→ CC(F)(Cl)Cl: ΔE -5.6 ± 0.3 kcal/mol   Ea = 96.5 ± 0.5 kcal/mol